Computed reactions and their energies (gas phase, electronic energies; products apart; closed-shell steps only; ±0.03 eV)

Reactions of C[C@@H](CO)[C@@H](CN)CO
- C=C(C)C(CN)CO.O: energy change 0.39 eV  (loss of water)
- C[C@H]1CNC[C@H]1CO.O: energy change -0.09 eV  (loss of water)
- C=O.CC(CO)CCN: energy change 0.81 eV  (loss of formaldehyde)
- C=CC(CN)CO.CO: energy change 1.12 eV  (loss of methanol)
- C=O.CCC(CN)CO: energy change 0.72 eV  (loss of formaldehyde)

Reactions of C[C@@H](S)[C@]1(C(=O)CO)CN1
- C=[NH+]/C(=C(/[O-])CO)C(C)S: energy change 0.51 eV  (ring opening)
- CC=S.O=C(CO)C1CN1: energy change 1.11 eV

Reactions of C=C(CC)N(CO)CS
- CC/C(C)=[N+](/CO)C[S-]: energy change 0.47 eV  ([1,5] hydrogen shift)
- C=O.CC/C(C)=N\CS: energy change 0.74 eV  (loss of formaldehyde)
- C=C(CC)[NH+](CO)C[S-]: energy change 0.98 eV  ([1,3] hydrogen shift)
- C=C(CC)NCS.C=O: energy change 0.80 eV  (loss of formaldehyde)
- CCC1CSCN1CO: energy change -0.57 eV
- CCC1COCN1CS: energy change -0.02 eV

Reactions of C[C@@]12C=C=C[C@@H](CN1)C2
- C[C@@]12C#C[CH-][C@@H](C[NH2+]1)C2: energy change 2.29 eV  (hydrogen shift)
- C=NC1(C)C=C=CCC1: energy change 0.19 eV